Calculated reaction energies (gas phase, no zero-point energy; products apart; from a machine-learned potential, ±2 kJ/mol)

CCC1=C([C]O)S1
- CCC(=S)C#CO: ΔE -212 kJ/mol

---

C=C(NCN)OC
- C=N.COC(C)=N: ΔE 28 kJ/mol
- C=C([N-]C[NH3+])OC: ΔE 193 kJ/mol
- C=NC(=C)OC.N: ΔE 64 kJ/mol
- C=C=NCN.CO: ΔE 110 kJ/mol
- C=C(N)OC.C=N: ΔE 80 kJ/mol